Computed reactions and their energies (electronic energies, gas phase; reactants and products apart; machine-learned potential)

F[C@@H]1N=C[C@H]1OC(=S)Cl

| product | reaction energy (kJ/mol) |
|---|---|
| F/C=N/C=C/OC(=S)Cl | -39 ± 3 |
| O=C(Cl)SN1C=CC1F | -17 ± 3 |
| FC1=N[C@H]2S[C@H](Cl)O[C@@H]12 | -40 ± 3 |
| FC1=N[C@@H]2[C@H]1O[C@@]2(S)Cl | +42 ± 3 |
| O=CC(F)/N=C\C(=S)Cl | -33 ± 3 |

* * *

CC(C)=C(F)/C(F)=C\F

| product | reaction energy (kJ/mol) |
|---|---|
| C=C(C)/C(F)=C(/F)CF | -2 ± 3 |
| CC1(C)C(F)=C(F)C1F | +11 ± 3 |
| CC(C)=C=C(F)C(F)F | +19 ± 3 |
| C=C(C)C(F)=C=CF.F | +97 ± 3 |
| C[C@@H]1C[C@@]1(F)/C(F)=C\F | +45 ± 3 |
| CC(C)=C1C(F)C1(F)F | +70 ± 3 |
| CC(C)=C(F)C#CF.F | +148 ± 3 |

* * *

C=CC/C(C)=N\S

| product | reaction energy (kJ/mol) |
|---|---|
| C[C@@H]1C[C@]1(C)N=S | +83 ± 9 |
| CC1=NSC(C)C1 | -103 ± 2 |
| C=C1CC(C)[SH]=N1 | +90 ± 2 |
| CC1=NSCCC1 | -91 ± 2 |
| C#C.C=C(C)NS | +194 ± 2 |

* * *

CCO/C=C/C(O)=C(\O)F

| product | reaction energy (kJ/mol) |
|---|---|
| CCOC/C=C(/O)C(=O)F | -81 ± 3 |
| CCO[C@@H]1C=C(O)[C@@]1(O)F | 0 ± 3 |
| CCO/C=C/C(O)=C=O.F | +93 ± 3 |
| C=C.O/C=C/C(O)=C(\O)F | +74 ± 3 |

* * *

C=CC(N)C=S.O=C1C=CN=N1

| product | reaction energy (kJ/mol) |
|---|---|
| C=C[C@@H](C=S)N[C@@]1(O)C=CN=N1 | -56 ± 4 |

* * *

CC12N=CN1S2

| product | reaction energy (kJ/mol) |
|---|---|
| Cc1ncns1 | -297 ± 2 |

* * *

C=CC1=CNC1

| product | reaction energy (kJ/mol) |
|---|---|
| C=CC(=C)C=N | -73 ± 2 |
| C1=C2CNC2C1 | +153 ± 2 |
| C/C=C1/C=NC1 | -23 ± 2 |
| C/C=C1\C=NC1 | -22 ± 2 |

* * *

CC(C)(CO)/N=C/[SiH3]

| product | reaction energy (kJ/mol) |
|---|---|
| C=O.CC(C)=NC[SiH3] | +80 ± 2 |
| CC1(C)COC([SiH3])N1 | -23 ± 2 |
| CC(C)(CO)N1C[SiH2]1 | +9 ± 2 |